Computed reactant, transition state and product (electronic energies, gas phase; machine-learned potential, ±3 kJ/mol)

CC#CC(=O)[C@H]1O[C@]1(C)NC → CC#C/C(O)=C/O/C(C)=N/C

22
reactant, positions in Å
C 3.45 -0.10 -2.64
C 2.48 0.48 -1.71
C 1.68 0.98 -0.96
C 0.71 1.56 -0.05
O 0.30 2.69 -0.17
C 0.26 0.63 1.03
O -0.50 1.19 2.10
C -1.18 0.30 1.25
C -2.25 0.89 0.39
N -1.53 -0.92 1.89
C -1.68 -2.06 0.98
H 4.22 -0.64 -2.09
H 3.92 0.68 -3.23
H 2.96 -0.80 -3.31
H 0.99 -0.12 1.32
H -3.15 1.02 0.99
H -2.48 0.24 -0.45
H -1.94 1.86 0.01
H -0.84 -1.12 2.60
H -2.56 -1.91 0.35
H -1.84 -2.95 1.57
H -0.81 -2.21 0.33

22
transition state, 124 kJ/mol above the reactant
C 4.23 0.68 -2.28
C 2.99 0.83 -1.52
C 1.96 0.96 -0.90
C 0.71 1.19 -0.18
O -0.16 1.96 -0.66
C 0.63 0.47 1.00
O -0.54 0.67 1.85
C -1.51 0.00 1.26
C -2.50 0.78 0.51
N -1.55 -1.29 1.44
C -2.41 -2.27 0.80
H 5.03 0.30 -1.64
H 4.55 1.64 -2.68
H 4.10 -0.00 -3.11
H 1.40 -0.13 1.45
H -2.82 1.60 1.16
H -3.35 0.21 0.15
H -1.91 1.26 -0.29
H -0.76 -1.65 1.96
H -3.15 -1.76 0.18
H -2.92 -2.86 1.55
H -1.81 -2.92 0.16

22
product, -38 kJ/mol relative to the reactant
C 5.11 -0.24 -0.82
C 3.68 -0.05 -0.66
C 2.49 0.12 -0.52
C 1.08 0.33 -0.38
O 0.37 0.33 -1.52
C 0.59 0.52 0.86
O -0.70 0.87 1.25
C -1.81 0.30 0.76
C -3.01 0.73 1.55
N -1.79 -0.49 -0.23
C -3.03 -1.09 -0.69
H 5.56 -0.63 0.10
H 5.60 0.70 -1.06
H 5.32 -0.95 -1.62
H 1.26 0.52 1.71
H -2.73 1.51 2.25
H -3.43 -0.11 2.10
H -3.79 1.11 0.88
H -0.52 -0.01 -1.27
H -3.46 -0.50 -1.49
H -3.78 -1.20 0.10
H -2.81 -2.08 -1.09

Bond lengths, start to saddle to product (Å; atoms in order): C6-C8 1.50, 2.20, 2.42; N10-H19 1.01, 1.01, 1.71; O5-H19 4.85, 4.51, 0.99